Isomers by computed energy, kJ/mol (electronic energies, gas phase; best shapes found)

isomer,energy
C=C(C)C(F)/C=C/C,0
C=C(C)/C(=C/C)CF,0
CC=C=CC(C)(C)F,29 ± 2
C/C=C1\C(F)C1(C)C,79 ± 2

isomer,energy
C/C=C/C=C(\N)N=O,0
CC/C=C/C(=N)N=O,40 ± 2
N/C(=C\C1CC1)N=O,55 ± 2
CCC1C=C(N=O)N1,115 ± 9

isomer,energy
CC(C)=C(Br)C=S,0
CC1(C)SC=C1Br,1 ± 2
C=C(C)C(Br)C=S,15 ± 2

isomer,energy
C/C=C/C1(Cl)CC(=O)C1,0
C=C[C@@H]1O[C@H]2C[C@]1(Cl)C2,63 ± 3
C=C[C@H](O)[C@@]1(Cl)C=CC1,83 ± 3
C=COC(C=C)C(=C)Cl,94 ± 3
C/C=C\OC1C=C(Cl)C1,108 ± 3